Calculated relative energies of isomers, kcal/mol (gas phase, electronic energies; best shapes found; ±0.5 kcal/mol)

isomer,energy
C[C@@H]1[C@@H](O)C(=O)O[C@H]1C,0.0
C[C@H]1[C@H](C)O[C@@H]1C(=O)O,18.7
C=CC(C)OC=C(O)O,51.2

isomer,energy
[O-]/C(=C\Oc1ccccc1)CO,0.0
O=C(C[O-])COc1ccccc1,10.4
[O-]/C(=C/O)COc1ccccc1,10.4
[CH2-]OC(=O)COc1ccccc1,35.2